COCOCOC with 8 partners: lowest calculated barriers found (gas phase, no zero-point energy; reactants and products apart; closed-shell steps only; from a machine-learned potential)

- N,N-dimethylvinylamine → COCO[C@@H](OC)[C@H](C)N(C)C (barrier 73.2 ± 0.8 kcal/mol, reaction energy -18.3 ± 0.8 kcal/mol)
- formonitrile oxide → COCOC(/C=N\O)OC (barrier 59.0 ± 0.8 kcal/mol, reaction energy -29.4 ± 0.7 kcal/mol)
- methyl vinyl ether → COCO[C@@H](OC)[C@@H](C)OC (barrier 98.1 ± 0.5 kcal/mol, reaction energy -21.2 ± 0.4 kcal/mol)
- formic acid → COCOC(OC)C(O)O (barrier 89.1 ± 0.4 kcal/mol, reaction energy -0.4 ± 0.4 kcal/mol)
- hydrogen sulfide → COCO.COCS (barrier 52.1 ± 0.6 kcal/mol, reaction energy -0.1 ± 0.6 kcal/mol)
- hydroxylamine → COCNO.COCO (barrier 60.1 ± 0.6 kcal/mol, reaction energy -2.5 ± 0.6 kcal/mol)
- phosphaethene → COCCPOCOC (barrier 56.4 ± 0.6 kcal/mol, reaction energy -35.8 ± 0.6 kcal/mol)
- hydrazine → COCNN.COCO (barrier 69.4 ± 0.7 kcal/mol, reaction energy -3.3 ± 0.6 kcal/mol)